Computed reactions, easiest found (electronic energies, gas phase; relative to the pair in contact; products in contact; ±0.5 kcal/mol)

Reactions of C#CC=O.O=[N+]=O
  O=CC(C=O)=[N+]=O   Ea = 33.2 kcal/mol, ΔE = -45.6 kcal/mol
  O=C=C=C[N+](=O)O   Ea = 34.6 kcal/mol, ΔE = -26.2 kcal/mol
  O=[N+]1OC=C=CO1   Ea = 55.1 kcal/mol, ΔE = +49.7 kcal/mol
  O=C1C=C1.O=[N+]=O   Ea = 72.4 kcal/mol, ΔE = -4.9 kcal/mol

Reactions of C#C.O=P([O-])(O)O
  C=COP(=O)([O-])O   Ea = 29.7 kcal/mol, ΔE = -23.9 kcal/mol

Reactions of C#CS(C)=O.[C-]#N
  C#N.[C-]#CS(C)=O   Ea = 6.2 kcal/mol, ΔE = +2.5 kcal/mol
  CS([O-])=C=CC#N   Ea = 8.6 kcal/mol, ΔE = -28.3 kcal/mol
  [CH-]=C(C#N)S(C)=O   Ea = 13.6 kcal/mol, ΔE = -13.6 kcal/mol
  C#CS(=C)[O-].C#N   Ea = 18.6 kcal/mol, ΔE = +16.6 kcal/mol
  C#CS[O-].CC#N   Ea = 26.9 kcal/mol, ΔE = -22.8 kcal/mol
  C#CSC.N#C[O-]   Ea = 67.0 kcal/mol, ΔE = -44.2 kcal/mol

Reactions of O.[C-]#C[Si](C)(C)C
  C[Si](C)(C)/[C-]=C\O   Ea = 30.3 kcal/mol, ΔE = +7.2 kcal/mol